Calculated reaction energies (electronic energies, gas phase; relative to separate molecules; from a machine-learned potential, ±0.8 kcal/mol)

CC1(F)OCP1.O=C1C/C1=C\Cl
1. C[C@@]1(F)OCP1O[C@@H]1C/C1=C\Cl; energy change -34.9 kcal/mol
2. C/C(=C\Cl)C(=O)P1COC1(C)F; energy change -62.2 kcal/mol
3. C[C@@]1(F)O[C@H]([C@@H](Cl)C2=C(O)C2)P1; energy change -15.8 kcal/mol
4. OC1=C([C@@H](Cl)C[C@]2(F)OCP2)C1; energy change -11.8 kcal/mol
5. C[C@@]1(F)OCP1[C@]1(CCl)CC1=O; energy change -39.1 kcal/mol